[1,2] shift of a group, calculated (gas phase, no zero-point energy; closed-shell steps only; machine-learned potential)

(reaction energy, barrier; eV)
C=C(C)OC(F)P(Cl)NO → C=C(C)OC(F)P(=N)(O)Cl: -2.23 ± 0.03, 2.39 ± 0.09
NC1=C2CCC1O2 → N[C][C@]12CC[C@H]1O2: -0.77 ± 0.02, 0.47 ± 0.02
CONCC(C)(C)C → C[NH+]([O-])CC(C)(C)C: +0.43 ± 0.02, 3.31 ± 0.03
C=NC[SiH](C)C=O → C=[N+]([CH2-])[SiH](C)C=O: +0.88 ± 0.02, 1.37 ± 0.02
CN1C[C@]1([BH2-][C@@H]1C2=C[C@]21Cl)C#[S+] → C[N+]1([BH2-]C2C3=CC32Cl)CC1=C=S: -0.77 ± 0.04, 0.54 ± 0.04
CC(C)(C)[CH+]C1CC1 → C[C+](C)C(C)C1CC1: +0.15 ± 0.01, 0.40 ± 0.01
CSCCC(C)(S)Br → CSCC[C-](C)[SH+]Br: +1.15 ± 0.03, 1.67 ± 0.02
CB1C[C@H](Br)[C@@]1(O)CBr → C[B-]1(C(=[OH+])CBr)CC1Br: +0.54 ± 0.03, 0.78 ± 0.03
CC(Cl)N1CCO1 → CC(Cl)[N+]1([O-])CC1: +0.89 ± 0.02, 2.61 ± 0.09
FC(F)(F)[CH+]C1CC1 → F[C+](F)C(F)C1CC1: +1.02 ± 0.03, 1.45 ± 0.03